Computed barriers and reaction energies (electronic energies, gas phase; reactants and products apart; machine-learned potential)

CC[BH:1]S.c1cc([C:3]#[CH:2])sn1>>CC[B:1](S)[C:3](c1ccns1)=[CH2:2]
broken B1–H4; formed B1–C3, H4–C2
barrier 0.68 ± 0.03 eV, ΔE = -2.07 ± 0.03 eV

C(c1snc[cH:3]1)#[CH:2].CC[BH:1]S>>CC[B:1](S)[CH:3]1C=NSC1=C=[CH2:2]
broken B1–H4; formed B1–C3, H4–C2
barrier 1.73 ± 0.03 eV, ΔE = -0.53 ± 0.03 eV

C(c1snc[cH:3]1)#[CH:2].CC[BH:1]S>>CC[B:1](S)[CH:2]=C=C1SN=C[CH2:3]1
broken B1–H4; formed B1–C2, H4–C3
barrier 1.91 ± 0.03 eV, ΔE = -0.71 ± 0.03 eV

C(c1snc[cH:3]1)#[CH:2].CCB[SH:1]>>CCB[S:1][CH:2]=C=C1SN=C[CH2:3]1
broken S1–H4; formed S1–C2, H4–C3
barrier 2.31 ± 0.03 eV, ΔE = 0.08 ± 0.03 eV

O=CC1=C2C[S:1][CH:2](C1)[NH:3]2>>O=CC1=C(C[SH:1])[N:3]=[CH:2]C1
broken S1–C2, N3–H4; formed S1–H4
barrier 0.83 ± 0.03 eV, ΔE = -1.76 ± 0.03 eV

O=CC1=C2CS[CH:1](C1)[NH:2]2>>[O-]/C=C1\C[CH:1]=[S+]CC1=[NH:2]
broken C1–N2
barrier 1.72 ± 0.09 eV, ΔE = 0.31 ± 0.09 eV

O=CC1=C2CS[CH:1](C1)[NH:2]2>>[O-]/C=C1/C[CH:1]=[S+]CC1=[NH:2]
broken C1–N2
barrier 1.76 ± 0.09 eV, ΔE = 0.60 ± 0.09 eV

C(C1=C2N[CH:4](C1)[S:3][CH2:2]2)=[O:1]>>C(=C1\C[CH:4]=[NH+]\C1=[CH:2]\[S-:3])/[OH:1]
broken C2–H5, S3–C4; formed O1–H5
barrier 2.13 ± 0.03 eV, ΔE = -0.92 ± 0.03 eV

F[C:1]1=[C:2](S)CO1.NCC(PCl)[OH:3]>>NC[C@@H](PCl)[O:3][C@:1]1(F)OC[C@H:2]1S
broken O3–H4; formed C1–O3, C2–H4
barrier 1.82 ± 0.04 eV, ΔE = -1.53 ± 0.04 eV

F[C:1]1=[C:2](S)CO1.NC[CH:3](O)PCl>>NC[C@:3](O)(PCl)[C@@:1]1(F)OC[C@@H:2]1S
broken C3–H4; formed C1–C3, C2–H4
barrier 3.29 ± 0.04 eV, ΔE = -1.64 ± 0.04 eV

C[C@H]1C(=S)[N:1]2[C:2](=O)[O:3][C@@H:4]12>>CC1C(=S)[N:1]=[CH:4]1.O=[C:2]=[O:3]
broken N1–C2, O3–C4
barrier 1.33 ± 0.03 eV, ΔE = -0.58 ± 0.03 eV

C[C@H]1C(=S)[N:1]2[C:2](=O)[O:3][C@@H:4]12>>CC(C(=S)[N:1]=[C:2]=O)[CH:4]=[O:3]
broken N1–C4, C2–O3
barrier 1.63 ± 0.03 eV, ΔE = -0.99 ± 0.03 eV

C[C@@H]1[C@H]2[N:2]([C:1]1=S)[C:3](=O)[O:4]2>>C[C@@H]1[C@@H]([N:2]=[C:3]=O)[O:4][C:1]1=S
broken C1–N2, C3–O4; formed C1–O4
barrier 2.08 ± 0.03 eV, ΔE = -0.77 ± 0.03 eV

C=[C:1]([Cl:2])[NH:3][C@@H]1C[C@H]1C>>C=[C:1]=[N:3][C@@H]1C[C@H]1C.[ClH:2]
broken C1–Cl2, N3–H4; formed Cl2–H4
barrier 1.88 ± 0.02 eV, ΔE = 0.96 ± 0.02 eV

C[C@@H]1C[C@H]1N[C:2](=[CH2:1])[Cl:3]>>C[C@@H]1C[C@H]1N[C:2]#[CH:1].[ClH:3]
broken C1–H4, C2–Cl3; formed Cl3–H4
barrier 2.07 ± 0.02 eV, ΔE = 1.72 ± 0.02 eV

C[C@@H]1C[C@H]1[NH:2]C(Cl)=[CH2:1]>>C[C@@H]1C[C@H]1/[N:2]=C(\Cl)[CH3:1]
broken N2–H3; formed C1–H3
barrier 2.64 ± 0.02 eV, ΔE = -0.45 ± 0.02 eV

C[C@@H:4]1C[C@H:3]1[NH:2]C(Cl)=[CH2:1]>>C[C:4]1=[CH:3]C1.ClC([CH3:1])=[NH:2]
broken N2–C3, C4–H5; formed C1–H5
barrier 2.84 ± 0.02 eV, ΔE = 1.50 ± 0.02 eV

C[C@H:5]1[C@H:3]([NH:2]C(Cl)=[CH2:1])[CH2:4]1>>C[CH:5]([CH2:1]C(Cl)=[NH:2])[CH:3]=[CH2:4]
broken N2–C3, C4–C5; formed C1–C5
barrier 2.96 ± 0.03 eV, ΔE = -0.72 ± 0.02 eV

C[C@H]1[C@H:3]([NH:2]C(Cl)=[CH2:1])[CH2:4]1>>CC1[CH:3]=[CH:4]1.ClC([CH3:1])=[NH:2]
broken N2–C3, C4–H5; formed C1–H5
barrier 3.08 ± 0.03 eV, ΔE = 1.65 ± 0.02 eV

C=NC(N(C)[NH2:2])=[O:1]>>C=N[C-]([N+](C)=[NH:2])[OH:1]
broken N2–H3; formed O1–H3
barrier 1.27 ± 0.02 eV, ΔE = 1.12 ± 0.02 eV

C[N:3](N)[C:2](=O)N=[CH2:1]>>C[N:3](N)[CH2:1]N=[C:2]=O
broken C2–N3; formed C1–N3
barrier 2.01 ± 0.02 eV, ΔE = -0.08 ± 0.02 eV

N[N:3]([C:2](=O)N=[CH2:1])[CH3:4]>>N[N:3]=[CH2:4].O=[C:2]=N[CH3:1]
broken C2–N3, C4–H5; formed C1–H5
barrier 2.12 ± 0.02 eV, ΔE = 0.54 ± 0.02 eV

CN(N)[C:3]([N:2]=[CH2:1])=[O:4]>>CN(N)[C:3][OH:4].[CH:1]#[N:2]
broken C1–H5, N2–C3; formed O4–H5
barrier 3.33 ± 0.03 eV, ΔE = 2.07 ± 0.02 eV

C=NC(=[O:1])[N:2](N)[CH3:3]>>C=N/C([O:1][CH3:3])=[N:2]\N
broken N2–C3; formed O1–C3
barrier 3.34 ± 0.02 eV, ΔE = 0.78 ± 0.02 eV